Isomers by computed energy, kJ/mol (gas phase, no zero-point energy; best shapes found; from a machine-learned potential, ±3 kJ/mol)

isomer,energy
C[C@]1(N)CO[C@@H](O)S1,0
CC(N)(CO)SC=O,4
C[C@]1(CO)N[C@@H](O)S1,47

---

isomer,energy
CB1CCC(N)(C=O)C1,0
CCB(C)CC(=N)C=O,43
CCB(C)CC(N)=C=O,108
CC/[B-](C)=C\C([NH3+])=C=O,286

---

isomer,energy
O=CNC/C=C\c1ccncc1,0
C1=NCCC(c2ccncc2)O1,7
C=CC(OC=N)c1ccncc1,71
N=COC1(c2ccncc2)CC1,95
C=C/C=C1\C=CN=CC1NC=O,113
C=C/C(OC=N)=C1\C=CN=CC1,173

---

isomer,energy
CC1=C(C)C(P)C1=O,0
C/C(C=O)=C(\C)C=P,9
CC(=C=O)/C(C)=C\P,27
C=C1C(C)=C(O)C1P,67
CC1=C(C)C(P)=C1O,179